Lowest calculated barriers found (electronic energies, gas phase; relative to separate molecules; from a machine-learned potential, ±3 kJ/mol)

reaction, barrier, reaction energy (kJ/mol)
C=CC(=C)OC.N=CF >> COC1=CCNC(F)C1  114  -118
C=CC(=C)OC.N=CF >> COC1=CCC(F)NC1  139  -135
C=CC(=C)OC.N=CF >> C/C=C(\CC(=N)F)OC  177  -108
C=CC(=C)OC.N=CF >> CO/C(C)=C/C/N=C\F  189  -67
C=CC(=C)OC.N=CF >> C=C(CC/N=C\F)OC  223  -74
C=CC(=C)OC.N=CF >> C=C=C(CNCF)OC  268  28
C=CC(=C)OC.N=CF >> CO/C(C)=C\CC(=N)F  274  -105
C=CC(=C)OC.N=CF >> C/C=C(/CC(=N)F)OC  281  -100